Calculated reactions, lowest barriers found (gas phase, no zero-point energy; relative to separate molecules; closed-shell steps only; from a machine-learned potential)

C=CC=C.NCC1=CC(=O)C=CC1=O
- NCC1=CC(=O)[C@H]2CC=CC[C@H]2C1=O: energy change -40 ± 1 kcal/mol; barrier 17 ± 1 kcal/mol  ([4+2] cycloaddition)

O=C1C=CC(=O)C=C1.O=[O+][O-]
- O=C1C=CC(=O)[C@H]2OOO[C@@H]12: energy change -42 ± 1 kcal/mol; barrier 6 ± 1 kcal/mol  ([3+2] cycloaddition)
- O=C1C=CC(=O)C(OOO)=C1: energy change -46 ± 1 kcal/mol; barrier 36 ± 2 kcal/mol  (addition)

C=CO/N=C/O.CSC#CCCl
- CSC(=C=CCl)C(C)O/N=C/O: energy change -29 ± 1 kcal/mol; barrier 35 ± 1 kcal/mol  (addition)
- C=CO/N=C(/O)C([C]SC)CCl: energy change 3 ± 1 kcal/mol; barrier 61 ± 1 kcal/mol  (addition)

C#CC1CCOC[Si]1(C)C
- C[Si]1(C)C=C=CCCOC1: energy change 0 ± 1 kcal/mol; barrier 46 ± 1 kcal/mol  ([1,3] shift of a group)
- C=C=CCCOC[Si](=C)C: energy change 48 ± 1 kcal/mol; barrier 61 ± 1 kcal/mol
- C#C[C@H]1CCO[Si@@]1(C)CC: energy change -33 ± 1 kcal/mol; barrier 74 ± 1 kcal/mol
- C#CC(C=C)[Si](C)(C)CO: energy change 10 ± 1 kcal/mol; barrier 77 ± 1 kcal/mol
- C#CC(CC=O)[Si](C)(C)C: energy change -8 ± 1 kcal/mol; barrier 82 ± 2 kcal/mol

CNC.CSC1=CC(=O)C=CC1=O
- CSC1=CC(=O)C=CC1(O)N(C)C: energy change -9 ± 1 kcal/mol; barrier 30 ± 1 kcal/mol  (addition)
- CS[C@H]1C(=O)C=CC(=O)[C@@H]1N(C)C: energy change -10 ± 1 kcal/mol; barrier 36 ± 1 kcal/mol  (addition)
- CSC(=C=O)/C=C([O-])\C=C/[NH+](C)C: energy change 46 ± 1 kcal/mol; barrier 76 ± 2 kcal/mol

C/C(=N\N)OCCS
- CC1(NN)OCCS1: energy change -2 ± 1 kcal/mol; barrier 28 ± 1 kcal/mol

C=NC1NN1.[C-]#[N+]C/C=C\O
- O/C=C\CN[C]CN=C1NN1: energy change 8 ± 1 kcal/mol; barrier 46 ± 1 kcal/mol  (addition)

CP(C)C1=CC(=O)C=CC1=O.[SiH4]
- CP(C)C1=CC(O[SiH3])C=CC1=O: energy change -35 ± 1 kcal/mol; barrier 40 ± 1 kcal/mol  (addition)
- CP(C)C1([SiH3])CC(=O)C=CC1=O: energy change -25 ± 1 kcal/mol; barrier 49 ± 1 kcal/mol  (addition)
- CP(C)C1=CC(=O)CC=C1O[SiH3]: energy change -40 ± 1 kcal/mol; barrier 60 ± 1 kcal/mol  (addition)
- CP(C)C1=C(O[SiH3])C=CC(=O)C1: energy change -39 ± 1 kcal/mol; barrier 61 ± 1 kcal/mol  (addition)